[1,5] shift of a group, calculated (gas phase, no zero-point energy; closed-shell steps only)

barrier, reaction energy in kJ/mol
C=NC1=N[C@@](N)(F)C[C@H]1C>>CC1CC(F)=N/C1=N\CN  305 ± 3  9 ± 3
C/C=N\C(O)=C(\C)SCCl>>CC(=S)/C(O)=N\C(C)CCl  225 ± 3  -51 ± 3
CNO[C@@]12C[C@@H]1[C@]21C=NC=N1>>CNO[C@@]12C[C@@H]1N1C=NC=C12  170 ± 3  -13 ± 3
O=C(F)C#C/N=C1\CN1>>N=C1CC(C(=O)F)=C=N1  150 ± 3  -17 ± 9
COC1(N)C=CC(Cl)=C1>>COC1C=C(Cl)C=C1N  143 ± 3  -17 ± 3
C=C(Cl)C#CC1=C(C)CO1>>CC1=C=C=C=C(Cl)COC1  326 ± 3  160 ± 3
NO/C=C\C1=CCC=C1SN>>NSC1=CCC(N)/C1=C\C=O  120 ± 9  -195 ± 3
O=C1C=C(F)SC1>>FC(=S)/C=C1\CO1  218 ± 2  184 ± 2
CC1OCN/C(=N\C=O)O1>>CC1OCO/C=N\C(=N)O1  287 ± 3  92 ± 3
COC1(N)C=CC(Cl)=C1>>COC1=CC(Cl)=CC1N  199 ± 3  -6 ± 3
CC1=NC(=S)COCC1>>C=C(C)/N=C1/COCS1  305 ± 3  10 ± 3
CC1C/C1=C(\CN)C(=O)F>>CO/C(F)=C(/CN)C1=CC1  409 ± 9  217 ± 3